Lowest calculated barriers found (electronic energies, gas phase; reactants and products apart; closed-shell steps only)

**COC(ON)ON(C)S**
- CN=S.COC=O.NO: barrier 132 ± 3 kJ/mol; energy change -22 ± 9 kJ/mol
- CN=S.COC(O)ON: barrier 172 ± 3 kJ/mol; energy change -32 ± 9 kJ/mol
- C=NS.COC(O)ON: barrier 205 ± 9 kJ/mol; energy change -91 ± 3 kJ/mol

**C/C(N)=C\OP.O=COC1CN1**
- C/C(=C\OP)N[C@@H](O)O[C@H]1CN1: barrier 168 ± 4 kJ/mol; energy change -13 ± 4 kJ/mol
- CC(=N)[C@@H](OP)OCO[C@@H]1CN1: barrier 211 ± 4 kJ/mol; energy change -7 ± 4 kJ/mol
- CC(=N)[C@@H](OP)OCO[C@H]1CN1: barrier 233 ± 4 kJ/mol; energy change +6 ± 4 kJ/mol
- C[C@@H](N)[C@@H](OP)N1C[C@@H]1OC=O: barrier 250 ± 4 kJ/mol; energy change -96 ± 4 kJ/mol

**C=C(Cl)[C@@H](C)[C@H](O)P(C)O**
- C/C=C(\C)Cl.CP(O)C=O: barrier 194 ± 3 kJ/mol; energy change +65 ± 3 kJ/mol
- C[C@H]1[C@H](O)P(C)O[C@]1(C)Cl: barrier 228 ± 3 kJ/mol; energy change -49 ± 3 kJ/mol
- C[C@H]1[C@@H](P(C)O)O[C@@]1(C)Cl: barrier 294 ± 3 kJ/mol; energy change +1 ± 3 kJ/mol
- C[C@@H]1[C@H](Cl)COP(C)[C@H]1O: barrier 304 ± 3 kJ/mol; energy change -28 ± 3 kJ/mol
- C=C=C(C)C(O)P(C)O.Cl: barrier 309 ± 3 kJ/mol; energy change +119 ± 3 kJ/mol
- C[C@@H]1[C@@H](Cl)CO[C@@H]1P(C)O: barrier 352 ± 3 kJ/mol; energy change -34 ± 3 kJ/mol

**C=C(C)OC(C)[SiH3]**
- C=C[SiH3].CC(C)=O: barrier 179 ± 2 kJ/mol; energy change +7 ± 2 kJ/mol
- CC(C)=O.CC=[SiH2]: barrier 226 ± 2 kJ/mol; energy change +82 ± 2 kJ/mol
- C=C(C)O.C=C[SiH3]: barrier 266 ± 2 kJ/mol; energy change +53 ± 2 kJ/mol
- C#CC.CC(O)[SiH3]: barrier 343 ± 2 kJ/mol; energy change +141 ± 2 kJ/mol
- C=C=C.CC(O)[SiH3]: barrier 350 ± 2 kJ/mol; energy change +147 ± 2 kJ/mol

**CC1=C=NN[C@@](C)([C@@H](N)O)O1**
- CC(=N)C(N)O.CC(=O)C#N: barrier 47 ± 3 kJ/mol; energy change -229 ± 3 kJ/mol
- CC1=C=NNC(C)(C=O)O1.N: barrier 178 ± 3 kJ/mol; energy change +63 ± 3 kJ/mol
- CC1=C=NNC(C)(C=N)O1.O: barrier 254 ± 3 kJ/mol; energy change +66 ± 3 kJ/mol

**C#CC(C)(F)CC**
- C#CC(=C)CC.F: barrier 244 ± 2 kJ/mol; energy change +53 ± 2 kJ/mol
- C#C/C(C)=C\C.F: barrier 249 ± 2 kJ/mol; energy change +40 ± 2 kJ/mol
- C=C.C=C=C(C)F: barrier 253 ± 2 kJ/mol; energy change +124 ± 2 kJ/mol
- CCC(C)=C=CF: barrier 264 ± 2 kJ/mol; energy change +12 ± 2 kJ/mol
- C#C.C=C(F)CC: barrier 428 ± 2 kJ/mol; energy change +111 ± 2 kJ/mol